Calculated reactions (gas phase, no zero-point energy; products apart)

[CH2:1]1[O:2][C:3]12[NH:4][NH:5]2 → [C:3](=[NH:4])=[NH:5].[CH2:1]=[O:2] (loss of formaldehyde): broken C1–C3, O2–C3, N4–N5; barrier 159 ± 9 kJ/mol; energy change -179 ± 2 kJ/mol

C1O[C:1]12N[NH:2]2 → C1O/[C:1]1=[NH+]/[NH-:2] (ring opening): broken C1–N2; barrier 203 ± 2 kJ/mol; energy change +97 ± 2 kJ/mol

C1[O:1][C:2]12N[NH:3]2 → C([OH:1])[C:2]1=[N:3]N1 (rearrangement): broken O1–C2, N3–H4; formed O1–H4; barrier 236 ± 1 kJ/mol; energy change -27 ± 2 kJ/mol